Easiest reactions found, calculated (gas phase, electronic energies; products apart; machine-learned potential)

From CCN(S)C(Br)=C=N
  CC/N=C(\Br)C#N.S   reaction energy -23.6 ± 0.6 kcal/mol; activation energy 40.6 ± 2.1 kcal/mol
  C=C.N=C/C(Br)=N/S   reaction energy -2.2 ± 0.6 kcal/mol; activation energy 51.8 ± 0.6 kcal/mol

From CC1ON1C(=O)Cl
  CC1OC(=O)N1Cl   reaction energy -24.7 ± 0.5 kcal/mol; activation energy 32.5 ± 0.5 kcal/mol
  CC(=O)NC(=O)Cl   reaction energy -70.0 ± 0.5 kcal/mol; activation energy 37.9 ± 2.1 kcal/mol
  C=CN(O)C(=O)Cl   reaction energy -11.2 ± 0.5 kcal/mol; activation energy 62.5 ± 0.5 kcal/mol

From C[C@](S)(CO)[C@@](N)(O)S
  CC(S)(CO)C(N)=O.S   reaction energy -8.2 ± 0.6 kcal/mol; activation energy 29.0 ± 0.6 kcal/mol
  C[C@](S)(CO)[C@@]([NH3+])(O)[S-]   reaction energy +6.8 ± 0.6 kcal/mol; activation energy 30.5 ± 0.6 kcal/mol
  CC(S)(CO)C(N)=S.O   reaction energy -3.7 ± 0.6 kcal/mol; activation energy 34.9 ± 0.6 kcal/mol
  CC(S)(CO)C(=N)O.S   reaction energy +5.9 ± 0.6 kcal/mol; activation energy 40.3 ± 0.6 kcal/mol
  CC(S)(CO)C(=N)S.O   reaction energy +9.1 ± 0.6 kcal/mol; activation energy 55.9 ± 0.6 kcal/mol
  CC(S)CO.NC(=O)S   reaction energy -4.2 ± 0.6 kcal/mol; activation energy 73.0 ± 0.7 kcal/mol

From C/C=C(\CCN)C(N)=O
  C/C=C(\CCN)C(=N)O   reaction energy +11.8 ± 0.6 kcal/mol; activation energy 46.4 ± 0.6 kcal/mol
  CCC1(CCN)NC1=O   reaction energy +31.7 ± 0.6 kcal/mol; activation energy 71.7 ± 0.6 kcal/mol
  C/C=C\CCN.N=C=O   reaction energy +20.0 ± 0.6 kcal/mol; activation energy 75.5 ± 0.6 kcal/mol
  C[C@H]1/C(=C(\N)O)[C@H]1CN   reaction energy +43.8 ± 0.6 kcal/mol; activation energy 78.2 ± 0.6 kcal/mol
  C/C=C(\C)C(N)=O.C=N   reaction energy +23.1 ± 0.6 kcal/mol; activation energy 100.2 ± 0.6 kcal/mol

From CC#CC1=C[C]SC1C
  CC#C/C(C=C=S)=C\C   reaction energy -17.9 ± 0.6 kcal/mol; activation energy 18.9 ± 0.6 kcal/mol
  CC#Cc1c[c-][sH+]c1C   reaction energy +26.4 ± 0.6 kcal/mol; activation energy 42.4 ± 0.6 kcal/mol
  C=CC(=C=CC)C=C=S   reaction energy -12.1 ± 0.6 kcal/mol; activation energy 60.1 ± 0.7 kcal/mol
  CC1=C=C(C=C=S)C1C   reaction energy +44.0 ± 2.1 kcal/mol; activation energy 73.5 ± 2.1 kcal/mol

From C=C(S)C#C/C(F)=C/N
  C=C([S-])C=C=C(F)C=[NH2+]   reaction energy +36.4 ± 2.1 kcal/mol; activation energy 49.0 ± 2.1 kcal/mol
  CC(=S)C#C/C(F)=C/N   reaction energy -6.5 ± 0.6 kcal/mol; activation energy 52.8 ± 0.6 kcal/mol
  C=C1S/C1=C/C(F)=C/N   reaction energy -3.2 ± 0.6 kcal/mol; activation energy 61.1 ± 2.1 kcal/mol
  C=C(S)C=C=C(F)C=N   reaction energy +0.9 ± 0.6 kcal/mol; activation energy 81.2 ± 0.7 kcal/mol
  NCC(F)=C=C1C=C1S   reaction energy +39.6 ± 0.6 kcal/mol; activation energy 91.9 ± 0.7 kcal/mol